[2+2] cycloaddition, calculated reaction energy (electronic energies, gas phase; relative to separate molecules; from a machine-learned potential)

(reaction energy; kJ/mol)
C#N.CN(C)/C=C/Br | CN(C)[C@@H]1N=C[C@H]1Br | -1 ± 2
C=C=O.C=CC(=C)OC | C=C(OC)C1CC(=O)C1 | -99 ± 2
C=CC=C.CN(C)C=C=O | C=C[C@@H]1CC(=O)[C@@H]1N(C)C | -119 ± 3
C=CC(=C)OC.CC(=O)C=C=O | C=CC1(OC)C/C(=C\C(C)=O)O1 | -41 ± 2
C=COC.N#CCC=C=O | CO[C@@H]1CC(=O)[C@H]1CC#N | -115 ± 3
C=C/C=C/OC.O=C=CF | C=C[C@@H]1[C@H](F)C(=O)[C@H]1OC | -125 ± 3
C=C/C=C/OC.O=C=COC(F)(F)F | C=C[C@H]1[C@H](OC(F)(F)F)C(=O)[C@@H]1OC | -131 ± 4
C=C/C=C/OC.O=C=CF | CO/C=C/[C@@H]1CC(=O)[C@@H]1F | -149 ± 3
C1=CCC=C1.CP(C)C=C=O | CP(C)[C@@H]1C(=O)[C@H]2CC=C[C@H]21 | -89 ± 3
C=CC=C.COC=C=O | C=C[C@@H]1CC(=O)[C@@H]1OC | -141 ± 2
C=CC=C.O=C=Cc1ccco1 | C=C[C@@H]1CC(=O)[C@@H]1c1ccco1 | -92 ± 2